Easiest reactions found, calculated (gas phase, electronic energies; reactants and products apart; closed-shell steps only; ±0.6 kcal/mol)

reaction, reaction energy, barrier (kcal/mol)
CS(=O)(=O)C/C=[NH+]\[B-](F)(F)F -> CS(=O)(=O)C/C=N\B(F)F.F | 41.4 | 45.9
CS(=O)(=O)C/C=[NH+]\[B-](F)(F)F -> C=S(C)(=O)O/C=[NH+]\[B-](F)(F)F | 48.7 | 63.5
CS(=O)(=O)C/C=[NH+]\[B-](F)(F)F -> C=S1(=O)CC([NH2+][B-](F)(F)F)O1 | 46.8 | 65.3
CS(=O)(=O)C/C=[NH+]\[B-](F)(F)F -> C=S(=O)(O)C/C=[NH+]\[B-](F)(F)F | 47.4 | 66.2
CNC1O[NH+]1[BH2-]C(O)F -> BNC(O)F.CNC=O | -74.5 | 25.6
CCSCC(N)=C(C)C -> C=C(N)C(C)C.CC=S | 23.3 | 42.9
CCSCC(N)=C(C)C -> C=C.CC(C)=C(N)CS | 26.9 | 78.0
CCSCC(N)=C(C)C -> CCSCC1NC1(C)C | 14.4 | 79.2
NC1=C(F)C=CC1 -> NC1=CCC=C1F | -2.3 | 31.8
NC1=C(F)C=CC1 -> NC1C=CC=C1F | 6.6 | 34.5
NC1=C(F)C=CC1 -> N=C1CCC=C1F | -4.9 | 84.1
CNC(=S)C#CCO -> CNC(S)=C=C1CO1 | 36.1 | 56.9
CNC(=S)C#CCO -> C=[NH+]C([S-])=C=CCO | 29.1 | 64.0
CNC(=S)C#CCO -> C#CCO.CN=C=S | 17.9 | 74.1
CNC(=S)C#CCO -> C#CC(=S)NC.C=O | 20.7 | 76.4
CNC(=S)C#CCO -> C/N=C(\S)C#CCO | 12.0 | 78.9
CNC(=S)C#CCO -> CNC(=S)/C=C1\CO1 | 0.4 | 81.1
CS/C(C#N)=N/S -> CSC1=C=[NH+]S[N-]1 | 19.0 | 39.5
CS/C(C#N)=N/S -> CS/C(C#N)=[NH+]/[S-] | 8.7 | 52.1
CS/C(C#N)=N/S -> C=S.N=C=C=NS | 73.0 | 72.1
CN1C=NOC1.O=CC(O)=C=S -> CN1C=[N+](/C([S-])=C(/O)C=O)OC1 | -11.4 | 12.5
CN1C=NOC1.O=CC(O)=C=S -> CN1CONC1C(=S)C(=O)C=O | -9.7 | 22.3
CN1C=NOC1.O=CC(O)=C=S -> CN1CONC1[S+]=C=C([O-])C=O | 28.6 | 34.6
CN1C=NOC1.O=CC(O)=C=S -> O/C=C(/O)C(=S)CN1C=NOC1 | -22.2 | 44.9
C/C(O)=C(/O)F.NC1=C(N)CC1 -> C[C@@H](O)[C@@](O)(F)[C@@]1(N)CCC1=N | -37.5 | 27.5